Isomers, calculated energies in kcal/mol (gas phase, electronic energies; best shapes found; from a machine-learned potential)

| isomer | energy |
|---|---|
| BOC1C=C(O)C(Cl)=N1 | 0.0 |
| B/N=C(Cl)/C(O)=C\C=O | 12.4 ± 0.7 |
| BN1C(Cl)=C(O)[C@H]2O[C@H]21 | 21.1 ± 0.7 |

---

| isomer | energy |
|---|---|
| C/C(CO)=N\OCN | 0.0 |
| CC1(CO)NCON1 | 4.3 ± 0.6 |
| C/C(=C\O)NOCN | 16.3 ± 0.6 |
| CC1(NOCN)CO1 | 27.7 ± 0.6 |

---

| isomer | energy |
|---|---|
| CNC(S)C(=O)CCN | 0.0 |
| CN/C(S)=C(\O)CCN | 6.8 ± 0.6 |
| CN[C@H]1S[C@]1(O)CCN | 7.6 ± 0.6 |
| CNC(S)/C(O)=C/CN | 8.9 ± 0.6 |
| C[NH2+]C([S-])C(=O)CCN | 10.4 ± 0.6 |
| CN[C@H](S)[C@@]1(O)CCN1 | 14.4 ± 0.6 |

---

| isomer | energy |
|---|---|
| CCC/C(=C\S)[SiH](C)C | 0.0 |
| CCC/C(=C/S)[SiH](C)C | 2.4 ± 0.6 |
| C=C(CC(C)S)[SiH](C)C | 3.0 ± 0.6 |
| C=C(C)C(CS)[SiH](C)C | 3.0 ± 0.6 |
| C[C@H]1C[C@]1(CS)[SiH](C)C | 9.2 ± 0.6 |

---

| isomer | energy |
|---|---|
| CO[C@H](O[C@H](C)Cl)C(=O)N=O | 0.0 |
| CO/C(OC(C)Cl)=C(/[O-])[NH+]=O | 4.4 ± 2.1 |
| COC(OCCCl)C(=O)N=O | 6.6 ± 2.1 |

---

| isomer | energy |
|---|---|
| C[C@@H]1C[C@H](C[SiH2]Cl)C1 | 0.0 |
| CC(C)C/C=C(\[SiH3])Cl | 33.7 ± 0.6 |
| C[C@@H]1C[C@H]([C@H]([SiH3])Cl)C1 | 38.6 ± 0.6 |